Computed reactions and their energies (gas phase, electronic energies; from a machine-learned potential, ±0.03 eV)

**CC1=NC(C)(S)C(CCl)=C1**

| product | reaction energy (eV) |
|---|---|
| CC1=CC(S)(CCl)C(C)=N1 | 0.09 |
| CC1=[NH+]C(C)([S-])C(CCl)=C1 | 0.55 |
| Cc1cc(CCl)c(C)n1S | 0.01 |
| CC1=CC(C)(CCl)C(S)=N1 | 0.00 |
| C=C1C=C(CCl)C(C)(S)N1 | 0.29 |